Calculated relative energies of isomers, kJ/mol (gas phase, no zero-point energy; best shapes found)

C=CCCNCO < CC1CCCN1O < C=CCCCNO
0, 47 ± 2, 125 ± 2

N#CC1=C(N)C(O)(C=O)N1 < N#CC(=N)/C(N)=C1/OC1O < N#CC1=C(N)[C@@]2(N1)O[C@@H]2O < N=C=C1N[C@@]2(O[C@@H]2O)C1=N
0, 60 ± 3, 79 ± 3, 179 ± 3

CC1CCSB1O < C=CC(C)B(O)S < C/C=C/CSBO < C=CCCSBO < CC(BO)CC=S
0, 76 ± 2, 114 ± 2, 123 ± 2, 179 ± 2

F[C@@]12CCN[C@@H](C1)C(=S)CC2 < C=N[C@H]1C[C@](C)(F)CCC1=S < F[C@@]12CCN3[C@@H](C1)[C@@]3(S)CC2 < CC1(F)CC/N=C\C(=S)CC1 < F[C@@]12[CH-]C[NH2+][C@@H](C1)C(=S)CC2
0, 51 ± 3, 61 ± 3, 78 ± 3, 308 ± 9

CNOCN(C(=O)S)N(C)C < CNOCN(C(O)=S)N(C)C < CNO[CH-]N(C(O)=S)[NH+](C)C
0, 23 ± 3, 255 ± 3

C=C1C(C)=NC(=O)N1C < C=NC(=C)C(C)N=C=O < C=C=NC(=O)N(C)C=C < C/N=C1\CC1(C)N=C=O < [CH-]=C1C(C)=NC(=O)[NH+]1C
0, 113 ± 3, 163 ± 3, 194 ± 3, 306 ± 3

[N-]=[N+]=CC(=O)Cc1cccs1 < c1csc(Cc2cnno2)c1 < O=C1C[C@@]23SC=C[C@@H]2N=N[C@@H]13 < O=C=C/N=N\Cc1cccs1
0, 26 ± 3, 82 ± 3, 120 ± 3

O=C(O)CC1NN=CC1=O < [N-]=[N+]=CC(=O)CCC(=O)O < O=C(O)CCc1cnno1 < [O-]C1=C=[N+]=NC(O)(O)CC1
0, 32 ± 3, 60 ± 3, 258 ± 3

C=C1C(=O)N(C)C1Cl < C[N+]1=CCC(Cl)=C1[O-] < CN1C(=O)[C@@]2(Cl)C[C@@H]12 < C/N=C\CC(Cl)=C=O < C[NH+]1C(=O)C2(Cl)[CH-]C12
0, 50 ± 2, 77 ± 2, 101 ± 2, 331 ± 2

C[C@@H]1C[C@@](C)(F)[Si@H](N)OC1=N < C[C@@]1(C(N)=O)C[C@@](C)(F)[Si@@H]1N < C[C@@]1(C(=N)O)C[C@@](C)(F)[Si@@H]1N
0, 108 ± 3, 165 ± 3